Calculated start, saddle point and product (electronic energies, gas phase; ±0.6 kcal/mol)

CCCC1=NOCC1 → CCCC1=CC[OH+][N-]1 (hydrogen shift)

Start (Å)
C -2.125 -0.814 -0.127
C -0.965 -1.698 -0.560
C 0.354 -1.370 0.145
C 0.853 0.010 -0.156
N 1.479 0.249 -1.244
O 1.790 1.616 -1.321
C 1.591 2.191 -0.015
C 0.642 1.239 0.689
H -3.058 -1.147 -0.580
H -2.252 -0.836 0.956
H -1.968 0.223 -0.427
H -1.207 -2.743 -0.356
H -0.811 -1.610 -1.636
H 1.114 -2.084 -0.168
H 0.227 -1.474 1.224
H 2.557 2.235 0.492
H 1.205 3.197 -0.155
H 0.899 1.068 1.732
H -0.402 1.555 0.644

Saddle point (Å), 71.2 kcal/mol above the start
C -2.115 -0.975 0.014
C -0.894 -1.776 -0.407
C 0.395 -1.302 0.271
C 0.762 0.103 -0.097
N 1.245 0.321 -1.303
O 1.231 1.833 -1.327
C 1.639 2.176 0.056
C 0.581 1.300 0.655
H -3.014 -1.344 -0.479
H -2.272 -1.042 1.092
H -2.001 0.079 -0.237
H -1.040 -2.829 -0.163
H -0.759 -1.712 -1.487
H 1.220 -1.953 -0.021
H 0.293 -1.365 1.355
H 2.679 1.859 0.159
H 1.516 3.249 0.159
H 0.285 1.301 1.691
H 0.171 1.883 -0.794

Product (Å), +57.4 kcal/mol from the start
C -2.123 -0.929 -0.004
C -0.929 -1.797 -0.369
C 0.353 -1.353 0.336
C 0.778 0.044 -0.025
N 1.051 0.217 -1.333
O 1.282 1.828 -1.326
C 1.536 2.211 0.083
C 0.892 1.099 0.829
H -3.022 -1.253 -0.527
H -2.321 -0.973 1.067
H -1.937 0.113 -0.260
H -1.130 -2.836 -0.100
H -0.766 -1.770 -1.447
H 1.168 -2.034 0.082
H 0.221 -1.390 1.418
H 2.626 2.247 0.140
H 1.128 3.211 0.222
H 0.740 1.076 1.893
H 0.379 2.097 -1.542

Changing bonds at start, saddle and product (Å; atoms numbered as listed): C8–H19 1.09, 1.61, 2.62; O6–H19 2.94, 1.19, 0.97